Isomers, calculated energies in kcal/mol (gas phase, no zero-point energy; best shapes found; machine-learned potential, ±0.7 kcal/mol)

C=C(CN)C(=O)/C=C/N < C=C(CN)C1=CC(N)O1 < C/C(CN)=C1/C=C(N)O1
0, 24, 25

C=NC(O)C(=C)C#N < C=C=C=NC/N=C/O < C=C[C]/N=C\N=C\O
0, 33, 35

CC[C@H]1COC(=O)[C@]1(C)Cl < C=C(CC)C(C)(Cl)C(=O)O < CC[C@@H](C=O)[C@@](C)(Cl)C=O
0, 10, 23

CC(C)(C)Cl < CCC(C)Cl < CC(C)CCl
0, 3, 4

C/C(=N/O)[C@]1(C)O[C@@]1(C)CO < C[C@H]1CO[C@@](C)([C@H](C)N=O)O1 < C/C(N=O)=C(\C)OC(C)CO
0, 1, 11

C=C1C(=O)OCCC1OCF < C=CC(OCF)C(=C)C(=O)O < CC(=C=O)C(CC=O)OCF < C=C(C=O)C(CC=O)OCF < FCOC1CCOC2=C1CO2
0, 11, 20, 21, 41